Computed reactions, easiest found (gas phase, no zero-point energy; products apart; closed-shell steps only)

From C[C@H]1ONC[C@H]1S
* C=CC(S)CNO, activation energy 2.81 ± 0.02 eV, energy change 0.54 ± 0.02 eV
* CC1C=CNO1.S, activation energy 3.21 ± 0.09 eV, energy change 0.86 ± 0.02 eV  (loss of hydrogen sulfide)
* C[C-]1O[NH2+]CC1S, activation energy 3.25 ± 0.02 eV, energy change 3.11 ± 0.02 eV  (hydrogen shift)
From CC(F)CS/N=C/CO
* CC(F)C=S.N=CCO, activation energy 2.54 ± 0.03 eV, energy change 0.73 ± 0.03 eV
* C=C(C)F.OCCN=S, activation energy 2.61 ± 0.03 eV, energy change 1.79 ± 0.09 eV
* C/C=C/S/N=C/CO.F, activation energy 2.62 ± 0.03 eV, energy change 0.62 ± 0.03 eV  (loss of hydrogen fluoride)
* C=CCS/N=C/CO.F, activation energy 2.69 ± 0.03 eV, energy change 0.73 ± 0.03 eV  (loss of hydrogen fluoride)
* CC(F)CSN/C=C/O, activation energy 2.81 ± 0.03 eV, energy change 0.31 ± 0.03 eV  ([1,3] hydrogen shift)
* CC(CF)S/N=C/CO, activation energy 2.88 ± 0.03 eV, energy change 0.15 ± 0.03 eV
* CC(C)(F)S/N=C/CO, activation energy 3.96 ± 0.03 eV, energy change -0.12 ± 0.03 eV
From NC1C(Br)[NH+]1[BH-]1CC1C(=O)S
* C[C@H](BN[C@@H](Br)C=N)C(=O)S, activation energy 0.83 ± 0.04 eV, energy change -1.78 ± 0.03 eV
From C=C1SC=C1N
* C=C=C(N)C=S, activation energy 1.36 ± 0.02 eV, energy change 0.26 ± 0.02 eV  (ring opening)
* C#C/C([NH3+])=C\[S-], activation energy 3.07 ± 0.02 eV, energy change 1.96 ± 0.02 eV
* C=C1SCC1=N, activation energy 3.14 ± 0.02 eV, energy change -0.38 ± 0.02 eV  ([1,3] hydrogen shift)
From C/N=C1\CCSC(C)N1
* CNC1=NC(C)SCC1, activation energy 1.76 ± 0.03 eV, energy change -0.24 ± 0.03 eV  ([1,3] hydrogen shift)
* C/C=N/C(CCS)=N/C, activation energy 2.31 ± 0.03 eV, energy change 0.70 ± 0.03 eV
* C/C=N\C(CCS)=N\C, activation energy 2.36 ± 0.03 eV, energy change 0.81 ± 0.03 eV
* C=CSCC/C(N)=N\C, activation energy 3.44 ± 0.03 eV, energy change 0.65 ± 0.03 eV
* C/N=C1/N[C@H](C)S[C@H]1C, activation energy 4.02 ± 0.03 eV, energy change -0.05 ± 0.03 eV
From CCO[C@]1(C)[C@H](O)ON1C
* CCOC(C)(C=O)N(C)O, activation energy 1.86 ± 0.03 eV, energy change -0.22 ± 0.03 eV
From CC1N=C(N)CNO1
* CC1NC(=N)CNO1, activation energy 2.12 ± 0.02 eV, energy change 0.20 ± 0.02 eV  ([1,3] hydrogen shift)
* CC(=O)/N=C(/N)CN, activation energy 2.64 ± 0.09 eV, energy change -1.93 ± 0.02 eV
* CC(O)/N=C(/N)C=N, activation energy 2.65 ± 0.09 eV, energy change -1.08 ± 0.02 eV
From CPOCC(C)C
* C=P.CC(C)CO, activation energy 2.65 ± 0.02 eV, energy change 1.58 ± 0.02 eV
* C=C(C)C.CPO, activation energy 2.95 ± 0.02 eV, energy change 0.52 ± 0.02 eV
* CC(C)C=O.CP, activation energy 3.43 ± 0.02 eV, energy change 0.96 ± 0.02 eV
* CCC(C)OPC, activation energy 3.98 ± 0.02 eV, energy change -0.10 ± 0.02 eV
* C.CC1(C)COP1, activation energy 4.18 ± 0.02 eV, energy change 0.83 ± 0.02 eV  (loss of methane)